Isomers, calculated energies in kcal/mol (gas phase, no zero-point energy; best shapes found)

C=NC(N)(O)CN < N=C(CN)CNO < NCC1(N)CN1O < NC1(CNO)CN1
0, 38 ± 1, 49 ± 1, 52 ± 1

C=C(N)C(OC)C(=N)N < CO[C@H]1C(=N)CN[C@@H]1N < CO[C@H]1C(=N)N[C@@]1(C)N < C=C1NC(N)(N)C1OC
0, 6 ± 1, 8 ± 1, 17 ± 1

Cc1cc2c(o1)CC(F)=N2 < C/C=C\C1=NC(F)=CC1=O < CC=C=C1N=C(F)CC1=O < CC#CC1=C(O)CC(F)=N1 < CC=C=C=N/C(F)=C\C=O < C=CC1=C2C(=O)CC(F)N12
0, 7 ± 1, 14 ± 1, 22 ± 1, 45 ± 1, 66 ± 1

C=NC1=CCCSC1=C < C=C/C(=C/CC=S)N=C < C=C/C(=C\CC=S)N=C < C=C=C(N=C)C(C)C=S < C=C=C(N=C)[C@H]1C[C@H]1S
0, 21 ± 1, 22 ± 1, 36 ± 1, 44 ± 1

CC1(S)CC=CC1=N < CC(S)C/C=C\C#N ≈ CC1(S)C=CC=C1N ≈ C[C@]12CC=C[C@@]1(N)S2 < C/C=C\C(=N)C(C)=S < C=C/C=C(/[NH-])C(C)=[SH+]
0, 4 ± 1, 4 ± 1, 4 ± 1, 17 ± 1, 61 ± 2

CN1C2=C(OC=C2)C2=C1CC2 < C#CC1C(=O)C(=C)C(=C)N1C < C#CC1C(=O)C2=C(CC2)N1C < C#CC1O/C1=C1\CC\C1=N/C
0, 6 ± 1, 23 ± 1, 55 ± 1